Isomers by computed energy, kJ/mol (gas phase, electronic energies; best shapes found; ±2 kJ/mol)

isomer,energy
CCC(CC)C(=N)Cl,0
CCCCCC(=N)Cl,9
CC[C@@H]1CC[C@@]1(N)Cl,35

isomer,energy
CC1(C)C(=N)C(=O)SC1O,0
CC1(C)C(=S)OC(O)=C1N,57
CC(C)(C(=O)S)C(N)=C=O,84
CC(C)(C(O)=S)C(N)=C=O,101

isomer,energy
CC(=O)C(=O)C(C)(C)C,0
CC(=O)C1(O)CC1(C)C,65
CC(C)=C/C(O)=C(/C)O,72
C=C(C)C/C(O)=C(/C)O,89
C=C(O)C1(O)CC1(C)C,114

isomer,energy
CC1COC(C)(C)N1,0
CC1(C)NCCCO1,15
C=CCOC(C)(C)N,71

isomer,energy
C=CN1NCC(NC)P1[SiH3],0
CN[C@H](C=N)P([SiH3])[C@H]1CN1,21
CNC(CN)P([SiH3])C1=NC1,44
CN[C@@H]1CNN2C[C@@H]2P1[SiH3],76
C/N=C/CNN1CC1P[SiH3],126

isomer,energy
NCC(S)C(=O)NS,0
NCO/C(CS)=N\S,73
NCO/C(=C\S)NS,123
NC[SH+]/C=C(\[O-])NS,170